Calculated relative energies of isomers, kcal/mol (gas phase, no zero-point energy; best shapes found; from a machine-learned potential)

isomer,energy
O=C(CC(F)(F)F)C(F)(F)F,0.0
O/C(=C\C(F)(F)F)C(F)(F)F,4.7 ± 0.8
O/C(=C/C(F)(F)F)C(F)(F)F,10.1 ± 0.8
C=C(OC(F)(F)F)C(F)(F)F,10.2 ± 0.8
O=C(C(F)(F)F)C(F)(F)CF,20.1 ± 0.8

isomer,energy
CC1=C2CC2C=CC1,0.0
C=C/C=C/CC#CC,2.0 ± 0.3
C=C=CC1C/C1=C\C,22.3 ± 0.3

isomer,energy
CC/C=C/C=C/[Si](C)(C)C,0.0
C=C/C=C\CC[Si](C)(C)C,4.3 ± 0.7
C=CC/C=C\C[Si](C)(C)C,6.1 ± 0.7
C[Si](C)(C)C/C=C\C1CC1,10.1 ± 0.7

isomer,energy
O=C(O)C(=O)Cc1ccc(Cl)cc1,0.0
O=C(O)C(=O)/C=C1/C=CC(Cl)=CC1,26.7 ± 0.9
O=C1CC2(C=CC(Cl)=CC2)OC1=O,29.2 ± 0.9
O=C1C[C@H]2C=CC(Cl)=C[C@@H]2OC1=O,33.9 ± 0.9

isomer,energy
C/C(O)=C/C(=O)O,0.0
CC(=O)CC(=O)O,3.7 ± 0.3
C/C(O)=C\C(=O)O,8.6 ± 0.3
C=C(O)CC(=O)O,13.3 ± 0.3
C=C(O)OC(C)=O,21.5 ± 0.3
C=C1CC(O)(O)O1,38.8 ± 0.3

isomer,energy
N#CC1(F)CCCO1,0.0
N#CC(=O)CCCF,4.7 ± 0.6
N#C[C@H]1OCC[C@H]1F,7.8 ± 0.6
C=CCC(O)(F)C#N,9.4 ± 0.6
N#C/C(F)=C/CCO,16.0 ± 0.6
N=C=C(F)CCC=O,35.5 ± 0.6

isomer,energy
Cc1ccc(F)o1,0.0
C=C=C(C)C(=O)F,10.0 ± 0.5
CC#CCC(=O)F,12.0 ± 0.5
CC1=CC1C(=O)F,25.7 ± 0.5
CC#C/C=C(\O)F,28.0 ± 0.5
CC#C/C=C(/O)F,31.3 ± 0.5
C=C=C1CC1(O)F,56.3 ± 0.5
CC1=C=CC(F)O1,66.0 ± 0.5

isomer,energy
CCC(CS)O[SiH2]O,0.0
OCCC(CS)O[SiH3],48.0 ± 0.6
OCCCC(S)O[SiH3],49.0 ± 0.6

isomer,energy
C=C(/C(C)=N/O)C(C)(C)O,0.0
C=C(/C(C)=N\O)C(C)(C)O,2.8 ± 0.7
C=C(/C(C)=[NH+]\[O-])C(C)(C)O,9.8 ± 0.7
C/C=C(\CN=O)C(C)(C)O,20.6 ± 0.7
C=C(C(C)N=O)C(C)(C)O,20.9 ± 0.7
C[C@H](N=O)[C@]1(C)OC1(C)C,28.3 ± 0.7

isomer,energy
C[Si]1(C)CCCC1,0.0
C=CC[Si](C)(C)C,11.3 ± 0.5
C/C=C\[Si](C)(C)C,11.8 ± 0.5
C[Si](C)(C)C1CC1,17.6 ± 0.5